Calculated relative energies of isomers, kcal/mol (gas phase, electronic energies; best shapes found; ±0.6 kcal/mol)

C=C1PSCB1C < C=C1CBCSP1 < B1CSP2CC2C1
0.0, 18.7, 38.1

C[C@H]1C(=N)C(=O)[C@@](C)(N)[C@@H]1N < CC(=N)[C@H](N)[C@@H](C)C(N)=C=O < C=C(N)[C@H](N)[C@@H](C)C(N)=C=O
0.0, 26.8, 29.6

CC(=O)N(C)C(Cl)/C=C(\C)F < CC(=O)N(C)C(Cl)/C=C(/C)F < CN1C=C[C@](C)(F)O[C@@]1(C)Cl < C=C1O[C@](C)(F)[C@@H](CCl)N1C < C/N=C(\C)OC(C)(F)/C=C\Cl
0.0, 0.2, 1.2, 5.3, 17.0

C=NC(C)C(C)(C)C#N < C/C=N/CN=C=C(C)C < C=CNCN=C=C(C)C < C/C=N/C=N\[C]C(C)C
0.0, 28.3, 32.4, 44.9

C[C@H]1CCNC[C@@H]1C < C[C@@H]1[C@@H](C)CN[C@H]1C < C[C@@H]1[C@@H](C)CN[C@@H]1C < C=C[C@H](C)[C@H](N)CC < C=C[C@H](C)[C@@H](C)CN
0.0, 2.5, 4.0, 15.3, 17.6

CC(C)(C)/C=C/Br < CC(C)C/C=C/Br < CC1(C)CC1CBr
0.0, 1.9, 3.9